Lowest calculated barriers found (gas phase, no zero-point energy; relative to separate molecules; products in contact; closed-shell steps only; ±3 kJ/mol)

From C=NCC1=C(O)CCC1=O

| product | barrier (kJ/mol) | reaction energy (kJ/mol) | kind |
|---|---|---|---|
| C=NCOC1=C=C(O)CC1 | 340 | 293 | [3,3] sigmatropic shift |
| C=NCC1=C(O)CC=C1O | 346 | 87 | [1,3] hydrogen shift |
| OC1=C2CNCOC2=CC1 | 353 | 66 |  |
| C=NCC(=C=O)C(=O)CC | 380 | 83 |  |

From CN1NNC1=S.OC1CNSC1

| product | barrier (kJ/mol) | reaction energy (kJ/mol) | kind |
|---|---|---|---|
| CN1NN=C1[S-].OC1C[NH2+]SC1 | 50 | 14 | hydrogen transfer between molecules |
| CN(NN)C(=S)N1CC(O)CS1 | 244 | -103 |  |

From CC1=N[C@H](O)[C@H]1F

| product | barrier (kJ/mol) | reaction energy (kJ/mol) | kind |
|---|---|---|---|
| CC(=C\F)/N=C/O | 96 | -45 | ring opening |
| CC(=N)C(F)C=O | 236 | -51 |  |

From C=C=CCSC.C=C[C@]12C[C@H]1N2

| product | barrier (kJ/mol) | reaction energy (kJ/mol) | kind |
|---|---|---|---|
| C=C(/C=C/SC)[C@@H](C)[C@]12C[C@H]1N2 | 144 | -163 | addition |